Loss of carbon dioxide, calculated barrier and reaction energy (electronic energies, gas phase; products apart; closed-shell steps only; machine-learned potential)

barrier, reaction energy in kcal/mol
N#CC(Cl)CCCC(=O)O>>CCCC(Cl)C#N.O=C=O  79.6 ± 0.7  -4.7 ± 0.7
O=COC(=O)CCO>>O=C=O.O=CCCO  54.0 ± 0.3  -8.3 ± 0.3
CCN(C)C(=O)O>>CCNC.O=C=O  40.5 ± 0.5  6.0 ± 0.5
O=C(O)CCCC(F)Cl>>CCCC(F)Cl.O=C=O  78.5 ± 0.6  -5.0 ± 0.6
O=C(O)CCC(Cl)B(O)O>>CCC(Cl)B(O)O.O=C=O  75.4 ± 0.7  -6.0 ± 0.7
CS(=O)(=O)CCC(Cl)C(=O)O>>CS(=O)(=O)CCCCl.O=C=O  80.0 ± 0.8  -7.6 ± 0.8
CC1=C(C)C(S)(C(=O)O)CC1>>CC1=C(C)C(S)CC1.O=C=O  78.7 ± 0.8  -5.7 ± 0.8
CC(=O)CCC(Cl)CC(=O)O>>CC(=O)CCC(C)Cl.O=C=O  76.7 ± 0.8  -6.4 ± 0.8
CC#CC(Cl)CCCC(=O)O>>CC#CC(Cl)CCC.O=C=O  78.5 ± 0.8  -4.9 ± 0.8
O=C(O)CCCCCl>>CCCCCl.O=C=O  76.5 ± 0.6  -4.2 ± 0.6
CC(C)CCC(Cl)CC(=O)O>>CC(C)CCC(C)Cl.O=C=O  76.9 ± 0.8  -5.3 ± 0.8
C=CCCC(Cl)C(=O)O>>C=CCCCCl.O=C=O  76.0 ± 0.6  -8.4 ± 0.6